Computed reactant, transition state and product (gas phase, no zero-point energy; ±1.1 kJ/mol)

C1=CC1.C=[O+]C → C/[O+]=C\C1CC1 (addition)

Reactant (Å):
C 1.09 -1.09 0.16
C 0.55 -0.29 1.07
C 2.03 -0.15 0.86
H 0.98 -1.97 -0.45
H -0.29 -0.09 1.71
H 2.42 0.71 0.33
H 2.67 -0.57 1.62
C 0.07 0.36 -0.79
O -1.08 -0.11 -1.20
C -2.26 0.33 -0.49
H 0.88 0.22 -1.50
H 0.10 1.32 -0.28
H -2.39 -0.28 0.40
H -3.09 0.17 -1.17
H -2.17 1.38 -0.24

Transition state (Å), 10 kJ/mol above it:
C 1.19 -1.09 -0.07
C 0.45 -0.31 0.81
C 1.96 -0.17 0.79
H 1.16 -1.96 -0.70
H -0.29 -0.49 1.57
H 2.42 0.72 0.38
H 2.51 -0.67 1.58
C 0.05 0.30 -0.59
O -1.16 -0.06 -1.06
C -2.27 0.49 -0.32
H 0.83 -0.02 -1.36
H 0.32 1.36 -0.53
H -2.34 0.04 0.67
H -3.15 0.24 -0.90
H -2.17 1.57 -0.25

Product (Å), at -275 kJ/mol:
C 1.40 -1.17 -0.63
C 0.32 -0.34 0.14
C 1.85 -0.33 0.46
H 1.27 -2.23 -0.48
H -0.33 -0.87 0.82
H 2.38 0.58 0.24
H 2.06 -0.78 1.42
C -0.15 0.79 -0.55
O -1.30 1.30 -0.49
C -2.34 0.72 0.35
H 1.59 -0.86 -1.65
H 0.52 1.33 -1.22
H -2.02 0.78 1.39
H -2.52 -0.30 0.04
H -3.21 1.34 0.18

Bond lengths, start to saddle to product (Å; atoms in order): C8–H11 1.09, 1.14, 2.64; C1–H11 2.13, 1.71, 1.08; C2–C8 2.03, 1.58, 1.40